Calculated reaction energies (gas phase, electronic energies; reactants and products apart; closed-shell steps only; from a machine-learned potential)

Start: Cc1co/c(=N\C2NO2)[nH]1

| product | reaction energy (kcal/mol) |
|---|---|
| Cc1co/c(=N\NC=O)[nH]1 | -36.7 ± 0.7 |
| Cc1coc(NC2NO2)n1 | -7.2 ± 0.7 |

Start: CN/N=N/CSC

| product | reaction energy (kcal/mol) |
|---|---|
| C/N=N/NCSC | 0.7 ± 0.5 |
| C=NNNC.C=S | 41.5 ± 0.5 |
| C=NN(NC)SC | 23.7 ± 0.5 |
| CNN/N=C/SC | 10.6 ± 0.5 |
| C=N/N=N\C.CS | 29.0 ± 0.5 |
| C/N=N/N=C/SC.[H][H] | 30.8 ± 0.5 |

Start: CC(=N)C#CF.S=NC1(Cl)CS1

| product | reaction energy (kcal/mol) |
|---|---|
| CC1(C#CF)NSN=C(Cl)CS1 | -47.2 ± 0.8 |
| CC(=N)C1=C(F)S/1=N/C1(Cl)CS1 | -21.8 ± 0.8 |

Start: OC(F)C=S.[NH-]C1=C=CP=[NH+]1

| product | reaction energy (kcal/mol) |
|---|---|
| [NH-]C1=C(OC(F)C=S)CP=[NH+]1 | -27.3 ± 2.2 |

Start: CC(=O)/C(=C1/BC1)N(C)C

| product | reaction energy (kcal/mol) |
|---|---|
| BC=C=C(C(C)=O)N(C)C | -2.0 ± 0.7 |

Start: C[C@@H](S)OC[C@@H]1CC=C1N

| product | reaction energy (kcal/mol) |
|---|---|
| C=C/C(N)=C\COC(C)S | -6.8 ± 0.7 |
| CC(S)OCCCC=C=N | 1.2 ± 0.7 |